Easiest reactions found, calculated (electronic energies, gas phase; products apart; closed-shell steps only; machine-learned potential, ±0.03 eV)

reaction, reaction energy, barrier (eV)
CC(C)(Br)CN(O)CF>>Br.C=C(C)CN(O)CF  1.04  2.13
CC(C)(Br)CN(O)CF>>Br.CC(C)=CN(O)CF  0.91  2.23
CC(C)(Br)CN(O)CF>>CC(C)(Br)/C=N/CF.O  -1.08  2.68
CC(C)(Br)CN(O)CF>>CC(C)(Br)C/N=C/F.O  -1.18  2.84
CC(C)(Br)CN(O)CF>>C=NO.CC(C)(Br)CF  0.52  3.87
C1=CNC=CC1>>C1=C[NH2+]C=C[CH-]1  1.98  2.48
C1=CNC=CC1>>C1=NC[C@H]2C[C@@H]12  0.44  3.17
C=CN(S)[C@H]1CO[C@@]1(C)NC>>C=CN(S)/C=C(/C)NC.C=O  0.63  1.42
C=CN(S)[C@H]1CO[C@@]1(C)NC>>C=CN(S)C=C.CNC(C)=O  -0.57  2.28
C=CN(S)[C@H]1CO[C@@]1(C)NC>>C/C=N/S.CNC1(C)C=CO1  0.77  2.77
C=CN(S)[C@H]1CO[C@@]1(C)NC>>C=CN(S)C(CNC)C(C)=O  -0.64  3.14